Lowest calculated barriers found (electronic energies, gas phase; relative to separate molecules; products apart, ions in contact; closed-shell steps only)

reactant: C=CSC(C)(Cl)CNN
product: CC1(Cl)CN(N)CCS1
barrier: 51.2 ± 0.6 kcal/mol
reaction energy: -18.6 ± 0.6 kcal/mol

reactant: C=CSC(C)(Cl)CNN
product: C=C(Cl)CNN.CC=S
barrier: 51.4 ± 0.6 kcal/mol
reaction energy: 22.2 ± 0.6 kcal/mol

reactant: C=CSC(C)(Cl)CNN
product: C=CS/C(C)=C\N[NH3+].[Cl-]
barrier: 59.7 ± 0.6 kcal/mol
reaction energy: 7.4 ± 0.6 kcal/mol

reactant: C=CSC(C)(Cl)CNN
product: C=CSC(C)(Cl)C=N.N
barrier: 67.2 ± 0.6 kcal/mol
reaction energy: -11.9 ± 0.6 kcal/mol

reactant: C=CSC(C)(Cl)CNN
product: C[C@H]1S[C@@](C)(Cl)[C@@H]1NN
barrier: 93.2 ± 0.7 kcal/mol
reaction energy: -10.1 ± 0.6 kcal/mol

reactant: C#CC1(C[N+](=O)[O-])C=C([O-])OC1=O
product: C#C/C(=C/C(=O)[O-])C(=O)C[N+](=O)[O-]
barrier: 24.4 ± 0.9 kcal/mol
reaction energy: 3.0 ± 0.9 kcal/mol

reactant: C#CC1(C[N+](=O)[O-])C=C([O-])OC1=O
product: C#C[C@]12C[C@H]1C(=O)OC2=O.O=N[O-]
barrier: 27.8 ± 1.0 kcal/mol
reaction energy: 2.0 ± 0.9 kcal/mol

reactant: C#CC1(C[N+](=O)[O-])C=C([O-])OC1=O
product: C#CC1(CON=O)C=C([O-])OC1=O
barrier: 64.0 ± 0.9 kcal/mol
reaction energy: 3.0 ± 0.9 kcal/mol

reactant: C/C(=C\O)OCO
product: C/C(O)=C\O.C=O
barrier: 46.8 ± 0.3 kcal/mol
reaction energy: 14.7 ± 0.3 kcal/mol

reactant: C/C(=C\O)OCO
product: C=C(C=O)OCO.[H][H]
barrier: 66.3 ± 0.3 kcal/mol
reaction energy: 23.3 ± 0.3 kcal/mol

reactant: C/C(=C\O)OCO
product: [CH2-]/[O+]=C(/C)C(O)O
barrier: 69.6 ± 0.3 kcal/mol
reaction energy: 44.2 ± 0.3 kcal/mol

reactant: C/C(=C\O)OCO
product: C=C=CO.OCO
barrier: 79.2 ± 0.3 kcal/mol
reaction energy: 29.2 ± 0.3 kcal/mol

reactant: C[C@]1(N)CCB[C@@H]1N=N
product: CCBC(N=N)C(C)=N
barrier: 101.8 ± 0.6 kcal/mol
reaction energy: 11.7 ± 0.6 kcal/mol

reactant: C=C/C(=C\N)COC
product: C/C=C(\C=N)COC
barrier: 31.1 ± 0.6 kcal/mol
reaction energy: -1.4 ± 0.6 kcal/mol

reactant: CSC1CC1=N.NC1(F)OO1
product: CSC1OCC1=N.NC(=O)F
barrier: 21.9 ± 0.9 kcal/mol
reaction energy: -92.8 ± 0.8 kcal/mol

reactant: CSC1CC1=N.NC1(F)OO1
product: CS[C@H]1C[C@@]12NO[C@](N)(F)O2
barrier: 31.5 ± 2.2 kcal/mol
reaction energy: -64.2 ± 0.8 kcal/mol